Calculated reactions, lowest barriers found (gas phase, electronic energies; ±3 kJ/mol)

{
 "reactant": "CN1CNCC12C=C2S",
 "reactions_kj_mol": [
  {
   "product": "CN1CNC/C1=C\\[C]S",
   "barrier": 54,
   "reaction_energy": -20,
   "type": "ring opening"
  },
  {
   "product": "C[NH+]1CNCC12C=C2[S-]",
   "barrier": 76,
   "reaction_energy": 21,
   "type": "[1,4] hydrogen shift"
  },
  {
   "product": "C=NCNCC1=C(S)C1",
   "barrier": 216,
   "reaction_energy": 46
  },
  {
   "product": "CNCN(C)C1=CC1=S",
   "barrier": 277,
   "reaction_energy": -32
  }
 ]
}